Calculated reactions (gas phase, electronic energies; relative to the pair in contact; from a machine-learned potential, ±0.8 kcal/mol)

# CC(=O)OCC#N.O=N[O-]
* CC(=O)[O-].N#CCON=O, barrier 22.0 kcal/mol  (substitution at carbon)
* CC(=O)OCON=O.[C-]#N, barrier 45.6 kcal/mol  (substitution at carbon)